Isomers by computed energy, kcal/mol (gas phase, electronic energies; best shapes found)

isomer,energy
N/C([O-])=C/c1ccccc1,0
N=C([O-])Cc1ccccc1,1 ± 1
NC(=O)Cc1[c-]cccc1,25 ± 1
O=C1C[C-]2C=CC(C=C2)N1,66 ± 1
O=C1CC2=CC(C=C[CH-]2)N1,67 ± 1

isomer,energy
C/C=C1\C[C@H]2N[C@]1(N)SS2,0
C/C=C1\CC(N)SSC1=N,4 ± 1
C=CC1=C(N)NC(SS)C1,6 ± 1
C/C=C\CC1NC(=N)SS1,6 ± 1
C=CC1=C(N)SSC(N)C1,8 ± 1
C/C=C1\CC(S[S-])NC1=[NH2+],10 ± 1
C/C=C1\CC=[NH+]C1(N)S[S-],27 ± 1

isomer,energy
C/C=C(\Cl)N(C)C(C)=O,0
CC(=O)N(C)/C=C(/C)Cl,1 ± 1
C/N=C(\Cl)C(C)C(C)=O,1 ± 1
C=C(O)N(C)/C(Cl)=C/C,24 ± 1

isomer,energy
NC(=O)CO/C(Cl)=N\S,0
NC1(O)COC(Cl)=NS1,5 ± 1
N=C(O)CO/C(Cl)=N\S,12 ± 1
O[C@]12CO[C@](Cl)(NS1)N2,14 ± 1
NC(=O)COC(Cl)N=S,25 ± 2

isomer,energy
C=C1C(C)=C(N)OP1Br,0
C/C(C(N)=O)=C1\CP1Br,17 ± 1
CC1=C(Br)C=POC1N,23 ± 1
CC1=C(N)OP2CC12Br,26 ± 1
C=P/C(Br)=C(/C)C(N)=O,34 ± 1
CC(=C=N)C1(Br)CP1O,47 ± 1

isomer,energy
CNO/N=C\C#N,0
C/N=N/C=C/N=O,8 ± 1
CNN=C=CN=O,18 ± 1
CNN=C=C=NO,23 ± 1

isomer,energy
CNC1(Cl)C=NCC1(C)C,0
C/N=C1/C(Cl)NCC1(C)C,1 ± 1
CNC1=C(Cl)NCC1(C)C,7 ± 1
CNC1(C(=N)Cl)CC1(C)C,15 ± 1
CN=C=C(Cl)NCC(C)C,33 ± 1

isomer,energy
C[C@H]1[C@@H](C#N)N1N,0
C=CN(N)C=C=N,22 ± 1
N=C1C[C@H]2[C@@H]1N2N,25 ± 1
C=CN([NH3+])C#C[NH-],81 ± 1

isomer,energy
OCC1BC=CC1,0
B1C[C@H]2C[C@@H]1CO2,1 ± 1
OCC1BCC=C1,4 ± 1
BCC1CC=CO1,11 ± 1
BCC1C=CCO1,21 ± 1
C=BC1CCOC1,28 ± 1
COC1CB=CC1,50 ± 1

isomer,energy
CCOCCOC(C)=O,0
C[C@]1(O)CCO[C@H]1CO,6 ± 1
CC(=O)CCOCCO,11 ± 1
C/C(O)=C/COCCO,19 ± 1
C=C(O)CCOCCO,23 ± 1